Computed reactions and their energies (electronic energies, gas phase; products apart; closed-shell steps only; machine-learned potential)

From CO/C(C=N)=C\N
* COC1=CNC1N, ΔE = 22 ± 1 kcal/mol  (ring closure (ring of 4))
* CC(O)(C=N)C=N, ΔE = -11 ± 1 kcal/mol
* CO.N=C=C=CN, ΔE = 36 ± 1 kcal/mol  (loss of methanol)
From NC(=O)C1C=CNC=C1
* NC=O.c1ccncc1, ΔE = -1 ± 1 kcal/mol
* C1=CCNC=C1.N=C=O, ΔE = 22 ± 1 kcal/mol  (loss of isocyanic acid)
* NC(=O)[C@@H]1[C@@H]2C=NC[C@@H]21, ΔE = 13 ± 1 kcal/mol
* NC(=O)[C@@H]1[C@H]2C=NC[C@H]21, ΔE = 9 ± 1 kcal/mol
* C1=CNC=CC1.N=C=O, ΔE = 19 ± 1 kcal/mol  (loss of isocyanic acid)
From O=NC(=O)C(=O)[C@@]12C[C@@H]1N2
* O=NC(=O)/C(O)=C1\CC=N1, ΔE = -25 ± 2 kcal/mol
* C=C(C=N)C(=O)C(=O)N=O, ΔE = -39 ± 2 kcal/mol
* C=CC(=N)C(=O)C(=O)N=O, ΔE = -37 ± 2 kcal/mol
* O=C1C(=O)C2(C=CN2)N1O, ΔE = -36 ± 2 kcal/mol
From C=C(N)P1CON(C)C1
* C=C(N)PC=O.C=NC, ΔE = -3 ± 1 kcal/mol
* CC(=N)P1CON(C)C1, ΔE = -1 ± 1 kcal/mol  ([1,3] hydrogen shift)
* C=C(N)P(/C=N/C)CO, ΔE = -25 ± 1 kcal/mol
* [CH-]=C([NH3+])P1CON(C)C1, ΔE = 69 ± 1 kcal/mol  ([1,3] hydrogen shift)